Isomers, calculated energies in kcal/mol (gas phase, electronic energies; best shapes found; from a machine-learned potential, ±0.6 kcal/mol)

isomer,energy
CC[C@@]1(C)CS[Si@@H](C)C1=S,0
CC[C@@]12CSC[SiH2]S[C@H]1C2,27
CCC1(C)CSC[SiH2]C1=S,28
CCC1(C)CSC[SiH]=C1S,47
CC/C(C)=C/SC[SiH2]C=S,49

isomer,energy
CCC1=NCNC1(C)O,0
CCC1=[N+]([O-])CNC1C,39
CCC1=C(C)NCN1O,42
CC[C@@H]1N2CN[C@@]1(C)O2,57

isomer,energy
C=CC[SiH2]OC/C=C/OC(F)(F)F,0
FC(F)(F)O/C=C1\CCC([SiH3])OC1,19
C=C1[C@@H](COC(F)(F)F)CO[C@@H]1[SiH3],21
FC(F)(F)O[C@@H]1C[C@@H]2[C@H]1CO[C@H]2[SiH3],23
C=CC([SiH3])OC/C=C/OC(F)(F)F,42

isomer,energy
C/C=N/N=C(\C)CN,0
C/C=N\N=C(\C)CN,3
C[C@@H]1N=N[C@@]1(C)CN,13

isomer,energy
C=CC(OC/C=C\CC(C)=O)C(=O)O,0
C=C[C@@H](OC[C@H]1C=C[C@@H](C)O1)C(=O)O,3
C=CC(OC/C=C\C=C(\C)O)C(=O)O,8

isomer,energy
C/C=N/C(C)(N)O,0
CCNNC(C)=O,8
CCN(N)C(C)=O,8
C=C(O)N(N)CC,33
CCN1NC1(C)O,35
CC/N=C(/C)NO,43
CC[N-]/[NH+]=C(\C)O,51